Calculated start, saddle point and product (electronic energies, gas phase; machine-learned potential, ±0.6 kcal/mol)

CN/N=N/NC(C)(C)N → CN/N=N/N=C(C)C.N (loss of ammonia)

Start (Å)
C -2.34 -1.63 2.81
N -1.83 -1.87 1.47
N -1.64 -0.69 0.78
N -0.64 -0.74 0.04
N -0.56 0.36 -0.79
C 0.82 0.77 -1.03
C 0.76 2.02 -1.89
C 1.55 -0.35 -1.75
N 1.44 1.14 0.25
H -1.63 -1.10 3.46
H -3.25 -1.03 2.73
H -2.59 -2.58 3.26
H -1.00 -2.44 1.45
H -1.11 1.13 -0.39
H 0.29 1.79 -2.85
H 0.20 2.80 -1.39
H 1.77 2.38 -2.08
H 1.60 -1.24 -1.13
H 1.05 -0.60 -2.68
H 2.57 -0.03 -1.98
H 2.38 1.49 0.09
H 1.53 0.31 0.83

Saddle point (Å), 51.3 kcal/mol above the start
C -2.59 -2.02 2.33
N -2.16 -1.93 0.94
N -1.86 -0.60 0.63
N -0.82 -0.53 -0.07
N -0.54 0.73 -0.50
C 0.84 0.85 -0.93
C 0.94 1.90 -2.02
C 1.63 -0.40 -1.24
N 1.33 1.52 0.38
H -1.83 -1.71 3.04
H -3.47 -1.39 2.46
H -2.87 -3.05 2.53
H -1.35 -2.50 0.75
H 0.15 1.56 0.52
H 0.52 1.49 -2.94
H 0.35 2.77 -1.75
H 1.98 2.19 -2.21
H 1.61 -1.10 -0.41
H 1.18 -0.90 -2.10
H 2.66 -0.15 -1.49
H 1.92 2.35 0.29
H 1.73 0.85 1.02

Product (Å), 6.3 kcal/mol from the start
C -2.64 -1.84 2.59
N -1.81 -1.93 1.40
N -1.67 -0.77 0.74
N -0.62 -0.74 0.04
N -0.60 0.46 -0.67
C 0.34 0.52 -1.55
C 0.46 1.78 -2.33
C 1.35 -0.55 -1.86
N 2.06 1.77 0.78
H -2.14 -1.34 3.42
H -3.54 -1.30 2.34
H -2.91 -2.85 2.90
H -0.96 -2.47 1.46
H 1.06 1.89 0.74
H 0.40 1.58 -3.39
H -0.32 2.48 -2.04
H 1.43 2.24 -2.13
H 1.25 -1.41 -1.21
H 1.23 -0.86 -2.90
H 2.35 -0.13 -1.76
H 2.42 2.49 1.40
H 2.23 0.89 1.24

Bond lengths, start to saddle to product (Å; atoms in order): N5–H14 1.02, 1.49, 2.60; C6–N9 1.47, 1.55, 3.16; N9–H14 2.63, 1.19, 1.01


CC(O)(F)C=C=O → C/C(O)=C\C(=O)F ([1,3] shift of a group)

Start (Å)
C 0.78 -1.14 0.17
C 0.26 0.27 -0.01
O 0.86 1.17 0.85
F 0.56 0.65 -1.32
C -1.22 0.40 0.16
C -1.98 0.80 -0.84
O -2.66 1.14 -1.72
H 1.86 -1.14 0.06
H 0.35 -1.79 -0.58
H 0.52 -1.50 1.16
H 1.81 0.99 0.86
H -1.69 0.21 1.11

Saddle point (Å), 31.9 kcal/mol above the start
C 0.81 -1.09 0.06
C 0.16 0.22 0.37
O 0.85 1.03 1.14
F 0.08 0.62 -1.53
C -1.24 0.48 0.31
C -1.64 0.65 -0.98
O -2.40 0.84 -1.83
H 1.82 -0.95 -0.31
H 0.23 -1.64 -0.68
H 0.84 -1.66 0.99
H 1.76 0.70 1.24
H -1.81 0.86 1.14

Product (Å), -16.0 kcal/mol from the start
C 1.10 -0.81 -0.01
C 0.16 0.20 0.57
O 0.52 0.67 1.78
F -0.97 -0.50 -1.97
C -0.98 0.70 0.06
C -1.62 0.41 -1.20
O -2.63 0.88 -1.61
H 2.05 -0.32 -0.23
H 0.72 -1.26 -0.92
H 1.28 -1.59 0.73
H 1.34 0.25 2.06
H -1.51 1.43 0.66

Changing bonds at start, saddle and product (Å; atoms numbered as listed): C2–F4 1.40, 1.94, 2.86; F4–C6 2.59, 1.80, 1.36